Calculated reactions, lowest barriers found (electronic energies, gas phase; reactants and products apart; closed-shell steps only; from a machine-learned potential)

reaction, reaction energy, barrier (kJ/mol)
CCN1C(=S)N2OC12 >> CCN(C=O)C1=NS1  -192 ± 2  73 ± 9
CCN1C(=S)N2OC12 >> CCN1OC1N=C=S  -82 ± 2  141 ± 9
N#C[C@H]1C[C@]1(O)Cl >> N=C=CCC(=O)Cl  -9 ± 2  140 ± 2
N#C[C@H]1C[C@]1(O)Cl >> N#CCCC(=O)Cl  -119 ± 2  215 ± 9
N#C[C@H]1C[C@]1(O)Cl >> Cl.N#CC1CC1=O  +92 ± 2  221 ± 2
N#C[C@H]1C[C@]1(O)Cl >> Cl.N#CC1=C(O)C1  +165 ± 2  270 ± 2
N#C[C@H]1C[C@]1(O)Cl >> Cl.N#CC1C=C1O  +167 ± 2  274 ± 2
N#C[C@H]1C[C@]1(O)Cl >> CC(C#N)C(=O)Cl  -102 ± 2  310 ± 2
C=P.N=CCO >> CPN/C=C/O  -116 ± 2  88 ± 2
C=P.N=CCO >> CPOCC=N  -132 ± 2  131 ± 2
C=P.N=CCO >> N=CCOCP  -40 ± 2  180 ± 2
CC(C)(C)CC(=N)c1cccs1 >> CC(C)(C)CC#N.c1ccsc1  +33 ± 4  408 ± 4
CC(C)(C)CC(=N)c1cccs1 >> CC1(C)CC(=N)[C@H]2C=C[C@H](C1)S2  +332 ± 4  431 ± 4
C#CC=C=CC(=C)C=O >> O=CC12C=C1C=C=CC2  +125 ± 2  177 ± 2
CC[C@H](N)N[Si@@H](O)CO >> CC/C=N/[SiH](O)CO.N  +79 ± 3  213 ± 3
CC[C@H](N)N[Si@@H](O)CO >> CC[C@H](N)N[Si@@]1(O)CO1.[H][H]  +71 ± 3  272 ± 3
CC[C@H](N)N[Si@@H](O)CO >> C/C=C/N.N[SiH](O)CO  +76 ± 3  324 ± 3
CC[C@H](N)N[Si@@H](O)CO >> C=[Si](O)NC(N)CC.O  +129 ± 3  348 ± 3
CC[C@H](N)N[Si@@H](O)CO >> CC.N/C=N/[SiH](O)CO  +50 ± 3  400 ± 3
CC[C@H](N)N[Si@@H](O)CO >> C=O.CCC(N)N[SiH2]O  +104 ± 3  471 ± 3
O/C=C(/O)CCl.SCSC1=CC1 >> O=C(CCl)C(O)C1(SCS)CC1  -259 ± 4  63 ± 4
CC(=O)CCC(=N)Oc1ccccc1 >> CCC(C)=O.N#COc1ccccc1  +107 ± 4  423 ± 4